[1,2] shift of a group: 6 computed examples (gas phase, no zero-point energy; closed-shell steps only; from a machine-learned potential)

reaction energy, barrier in kJ/mol
- C/C(NOS)=C(/S)OC=O → C/C(N[SH]=O)=C(/S)OC=O: -128 ± 3, 51 ± 3
- O=NC#CC1CC1 → [O-][N+]#CC1=CCC1: -127 ± 2, 132 ± 2
- C=C1OCC([O-])=C=[S+]1 → C=C1OCC(=C=O)S1: -165 ± 2, 62 ± 2
- C=C1CSCP1CO → C=C1CSCP1(=C)O: +5 ± 2, 285 ± 2
- C=N[Si@@H]1CCC[C@](C)(F)C1=N → C=N[Si@@H]1CCC[C@](C)(F)[C]N1: +102 ± 3, 242 ± 3
- C[CH+]C1CO1 → CC1C=[O+]C1: -98 ± 1, 29 ± 1